Easiest reactions found, calculated (electronic energies, gas phase; products apart; closed-shell steps only)

Start: OCC/C=C/c1ccncc1

| product | barrier (eV) | reaction energy (eV) |
|---|---|---|
| O[C@H]1CC[C@@H]1c1ccncc1 | 3.07 ± 0.04 | +0.13 ± 0.03 |
| C/C=C/c1ccncc1.C=O | 4.02 ± 0.03 | +0.81 ± 0.03 |

Start: C[Si](C)(C)/C=C/C(N)=O

| product | barrier (eV) | reaction energy (eV) |
|---|---|---|
| C[Si](C)(C)/C=C/C(=N)O | 1.99 ± 0.03 | +0.46 ± 0.03 |
| C[Si](C)(C)C1C=C(N)O1 | 2.61 ± 0.03 | +1.73 ± 0.03 |
| C[Si](C)(C)C(N)C=C=O | 2.86 ± 0.03 | +1.12 ± 0.03 |
| C=C[Si](C)(C)C.N=C=O | 3.41 ± 0.03 | +0.78 ± 0.03 |
| C[Si](C)(C)CC1NC1=O | 3.45 ± 0.03 | +1.42 ± 0.03 |
| C#CC(N)=O.C[SiH](C)C | 3.76 ± 0.03 | +2.14 ± 0.03 |
| C=CC(N)=O.C=[Si](C)C | 3.92 ± 0.03 | +2.33 ± 0.03 |

Start: C/C=C\CC(C)=O

| product | barrier (eV) | reaction energy (eV) |
|---|---|---|
| CC1=CCC(C)O1 | 2.82 ± 0.01 | -0.11 ± 0.01 |
| C/C=C\C=C(\C)O | 2.93 ± 0.01 | +0.23 ± 0.01 |
| C=C(O)C/C=C\C | 3.00 ± 0.01 | +0.49 ± 0.01 |
| C[C@H]1C=C[C@@H](C)O1 | 3.33 ± 0.01 | +0.12 ± 0.01 |

Start: C#CC/C=C/NC(C)=O

| product | barrier (eV) | reaction energy (eV) |
|---|---|---|
| C=C1CC1/C=N/C(C)=O | 2.48 ± 0.03 | +0.39 ± 0.03 |
| CC(=O)NC1C=CC=C1 | 2.90 ± 0.03 | -1.26 ± 0.03 |
| C#CCCC=N.C=C=O | 3.05 ± 0.03 | +1.63 ± 0.03 |
| CC(=O)N/C=C/C1C=C1 | 3.13 ± 0.03 | +0.80 ± 0.03 |
| C#CNC(C)=O.C=C=C | 3.29 ± 0.03 | +1.87 ± 0.03 |
| C.C#CC/C=C/N=C=O | 3.77 ± 0.03 | +0.70 ± 0.03 |

Start: FC(F)(F)c1ccc(/C=C/Br)cc1

| product | barrier (eV) | reaction energy (eV) |
|---|---|---|
| FC(F)(F)C1=C[C@H]2C(=C[C@@H]2Br)C=C1 | 2.34 ± 0.04 | +1.70 ± 0.04 |
| FC(F)(F)C1C=CC(=C=CBr)C=C1 | 4.69 ± 0.04 | +1.72 ± 0.04 |

Start: CS(=O)(=O)/C=C/CC#N

| product | barrier (eV) | reaction energy (eV) |
|---|---|---|
| CS(=O)(O)=C=CCC#N | 2.79 ± 0.03 | +2.29 ± 0.03 |
| CS(=O)(O)=C/C=C\C#N | 2.87 ± 0.03 | +1.36 ± 0.03 |
| CS(=O)(=O)/C=C/C1C=N1 | 3.32 ± 0.09 | +1.71 ± 0.03 |
| N#CCCC1CS1(=O)=O | 3.67 ± 0.09 | +0.65 ± 0.03 |
| C#CS(C)(=O)=O.C=C=N | 3.70 ± 0.03 | +3.03 ± 0.03 |